Computed reactions, easiest found (gas phase, no zero-point energy; reactants and products apart; closed-shell steps only; from a machine-learned potential)

Reactions of CC(=O)c1cc[nH]c(=O)c1

| product | barrier (kcal/mol) | reaction energy (kcal/mol) | kind |
|---|---|---|---|
| CC(=O)c1ccnc(O)c1 | 38.2 ± 0.7 | 0.0 ± 0.7 | hydrogen shift |

Reactions of C=C=CC1CN(CC)C1(C)C

| product | barrier (kcal/mol) | reaction energy (kcal/mol) | kind |
|---|---|---|---|
| C=C=CC=C(C)C.C=NCC | 62.7 ± 2.1 | 12.9 ± 0.8 | retro-[2+2] cycloaddition |
| C=C=CC=C.CCN=C(C)C | 67.9 ± 2.1 | 10.2 ± 0.8 | retro-[2+2] cycloaddition |

Reactions of C=C[SiH2]C.CN/C=C(\C)N

| product | barrier (kcal/mol) | reaction energy (kcal/mol) | kind |
|---|---|---|---|
| C/N=C/C(C)(N)CC[SiH2]C | 22.9 ± 0.7 | -30.9 ± 0.7 | addition |
| C/N=C/[C@](C)(N)[C@@H](C)[SiH2]C | 26.4 ± 0.7 | -28.5 ± 0.7 | addition |
| CN[C@H](C(C)=N)[C@@H](C)[SiH2]C | 31.1 ± 0.7 | -29.3 ± 0.7 | addition |
| CN[C@H](C(C)=N)[C@H](C)[SiH2]C | 32.0 ± 0.7 | -25.9 ± 0.7 | addition |